Isomers by computed energy, kcal/mol (gas phase, no zero-point energy; best shapes found; ±0.6 kcal/mol)

| isomer | energy |
|---|---|
| C=CC/C(=C\C)CN | 0.0 |
| C=C[C@]1(CN)C[C@@H]1C | 5.1 |
| C[C@H]1C[C@]12CN[C@H]2C | 13.8 |

| isomer | energy |
|---|---|
| CB(C)NC1(C)CCO1 | 0.0 |
| CBNC(C)(C)C1CO1 | 15.6 |
| C[BH-](C)/[NH+]=C(/C)C1CO1 | 41.3 |